Substituent effects on [R]CN=C=N with hydrogen sulfide (addition), computed (gas phase, electronic energies; relative to separate molecules; lowest routes found)

R = hydroxymethyl: N=C=NCCO.S → N/C(S)=N/CCO

barrier, kcal/mol
N=C=NCCO.S → N/C(S)=N/CCO: 20.7 ± 0.5
N=C=NCO.S → N/C(S)=N/CO: 23.7 ± 0.4
CCN=C=N.S → CC/N=C(/N)S: 26.2 ± 0.4
N=C=NCc1ccncc1.S → N/C(S)=N/Cc1ccncc1: 26.4 ± 0.8
CCCN=C=N.S → CCC/N=C(/N)S: 26.6 ± 0.5
C=C(C)CN=C=N.S → C=C(C)C/N=C(/N)S: 26.6 ± 0.6
N=C=NCC1CC1.S → N/C(S)=N/CC1CC1: 26.6 ± 0.6
CN=C=N.S → C/N=C(/N)S: 26.7 ± 0.4
C=CCCN=C=N.S → C=CCC/N=C(/N)S: 27.4 ± 0.6
N=C=NCCCl.S → N/C(S)=N/CCCl: 28.9 ± 0.5
CS(=O)(=O)CN=C=N.S → CS(=O)(=O)C/N=C(/N)S: 29.2 ± 0.7
N=C=NCCl.S → N/C(S)=N/CCl: 30.8 ± 0.4
N=C=NCF.S → N/C(S)=N/CF: 30.9 ± 0.4